Computed reactions and their energies (gas phase, no zero-point energy; relative to separate molecules; products apart, ions in contact; closed-shell steps only; from a machine-learned potential, ±0.6 kcal/mol)

product, reaction energy (kcal/mol)

**CO/C(Br)=C\F.O=C1CNO1**
COC(Br)(CF)N1CC(=O)O1	-31.4  (addition)
**C/C=C(\F)CCOC**
CC=C=CCOC.F	27.4  (loss of hydrogen fluoride)
C=C(F)C(C)C.C=O	9.2  (loss of formaldehyde)
C/C=C1/CCOC1.F	-3.0  (loss of hydrogen fluoride)
CCC1(F)CCOC1	-19.4
C[C@H]1COCC[C@@H]1F	-22.2
**C/C(F)=C(/C=O)CO**
C=C(F)C(=C)C=O.O	13.6  (loss of water)
C=O.CC(F)=C=CO	47.5  (loss of formaldehyde)
C/C(F)=C1\COC1O	19.2
C=C(C=O)C(C)(O)F	-6.2  ([1,3] shift of a group)
C/C(F)=C\C=O.C=O	21.2  (loss of formaldehyde)
C=C=C(C=O)CO.F	26.7  (loss of hydrogen fluoride)
C[C@H](F)[C@]1(C=O)CO1	15.0
CC1(F)OC/C1=C\O	15.0
C/C(F)=C/C=O.C=O	20.8  (loss of formaldehyde)
**C=C1CC(N)[SiH2]C1=C=CSC**
C=[S+][CH-]/C=C1\[SiH2]C(N)CC1=C	17.2  ([1,4] hydrogen shift)
CSC#CC1=C(C)CC(N)[SiH2]1	-4.0  ([1,5] hydrogen shift)
C=C1C=C[SiH2]C1=C=CSC.N	4.3  (loss of ammonia)
C=C(CC=N)C(=[SiH2])/C=C/SC	21.6
C=C1CC2NC(CSC)=C1[SiH2]2	30.1
**C=C1CSCC1OC(=O)S**
C=C1CSCC1OC(O)=S	5.6  ([1,3] hydrogen shift)
O=C(S)OCC1=CCSC1	-1.5  ([3,3] sigmatropic shift)
C[C@]12CSC[C@H]1OC(=S)O2	-7.0
C[C@]12CSC[C@@H]1OC(=O)S2	-14.8
C=C(C)C(C=S)OC(=O)S	16.5
**CC(Br)C(C)(C)SN**
Br.C=CC(C)(C)SN	22.7  (loss of hydrogen bromide)
CC(C)C(C)(Br)SN	1.3
CC(Br)SC(C)(C)N	-3.2
CS[C@](C)(N)[C@@H](C)Br	-3.2
**CC(N)([O-])CC(F)(F)F**
CC(N)=O.[CH2-]C(F)(F)F	-4.2  (dissociation)
CC(N)(O)[CH-]C(F)(F)F	12.2  ([1,3] hydrogen shift)
C.N=C([O-])CC(F)(F)F	-17.2  (loss of methane)
[CH2-]C(N)(O)CC(F)(F)F	28.1  ([1,3] hydrogen shift)
**CC1C=C(Cl)O1.CCC(N)N=O**
CC/C(N)=N\O[C@]1(Cl)C[C@H](C)O1	-53.0  (addition)
**CSC(Cl)CC[O-]**
[CH2-]SC(Cl)CCO	6.8  ([1,6] hydrogen shift)
CS[C-](Cl)CCO	6.5  ([1,4] hydrogen shift)
CSC1CCO1.[Cl-]	-21.1  (loss of chloride)
C=CSC.C=O.[Cl-]	-20.5
CS/C=C/CO.[Cl-]	-33.7  (loss of chloride)
CS/C=C\CO.[Cl-]	-37.5  (loss of chloride)
COCCC=S.[Cl-]	-22.3  (loss of chloride)
C1CO1.CS[CH-]Cl	44.1
CSC(Cl)C[CH-]O	35.9  ([1,2] hydrogen shift)
**CC1COCC=C1Cl**
C=C[C@H](Cl)[C@H](C)C=O	3.8
C=C(C)/C(Cl)=C\CO	12.5
CC=C=CCOCCl	32.4
C.ClC1=CCOC=C1	19.5  (loss of methane)
**C=C(C)NC(/C=C/C)C[SiH2]C**
C[SiH2]C/C=C/C(C)CC(C)=N	-8.3  ([3,3] sigmatropic shift)
**C[C@H]1CC[C@]1(F)N(C)C=O**
CC1CC=C1N(C)C=O.F	17.1  (loss of hydrogen fluoride)
C=C(C)C(C)(F)N(C)C=O	-1.7
CC1=C(F)CC1.CNC=O	26.9